Calculated start, saddle point and product (gas phase, no zero-point energy; ±0.6 kcal/mol)

OC[C@@H]1CNO[C@H]1F → F.OCC1=CONC1 (loss of hydrogen fluoride)

Start (Å)
O 1.126 -1.890 -1.302
C 0.087 -0.931 -1.236
C -0.109 -0.388 0.167
C -1.176 0.705 0.237
N -0.620 1.613 1.246
O 0.786 1.664 0.838
C 1.133 0.338 0.692
F 1.509 -0.206 1.905
H 0.884 -2.639 -0.752
H 0.386 -0.124 -1.904
H -0.855 -1.340 -1.612
H -0.338 -1.204 0.854
H -1.287 1.185 -0.740
H -2.141 0.340 0.579
H -0.913 2.566 1.065
H 2.002 0.292 0.041

Saddle point (Å), 50.5 kcal/mol above the start
O 1.223 -1.722 -1.207
C 0.033 -0.998 -1.274
C -0.130 -0.156 -0.010
C -1.213 0.895 0.140
N -0.689 1.698 1.264
O 0.782 1.577 1.140
C 1.031 0.529 0.461
F 1.177 -1.783 1.335
H 1.323 -1.997 -0.254
H 0.067 -0.354 -2.155
H -0.847 -1.644 -1.366
H -0.032 -0.946 0.845
H -1.337 1.479 -0.777
H -2.166 0.480 0.451
H -0.810 2.694 1.112
H 2.065 0.232 0.374

Product (Å), 13.4 kcal/mol from the start
O 1.236 -1.714 -1.257
C 0.037 -0.971 -1.260
C 0.047 0.146 -0.265
C -1.131 1.033 0.032
N -0.655 1.788 1.212
O 0.816 1.716 1.180
C 1.092 0.648 0.393
F 0.426 -2.206 1.548
H 1.234 -2.262 -0.466
H -0.072 -0.562 -2.266
H -0.830 -1.616 -1.084
H 0.351 -1.294 1.374
H -1.370 1.668 -0.829
H -2.027 0.480 0.315
H -0.805 2.780 1.075
H 2.126 0.346 0.377

Changing bonds at start, saddle and product (Å; atoms numbered as listed): C3–H12 1.09, 1.17, 2.20; C7–F8 1.38, 2.48, 3.15; F8–H12 2.35, 1.55, 0.93


C=C(/N=C\N)C(N)CC → CCC(N)/C(C)=N/C=N ([1,5] hydrogen shift)

Start (Å)
C 0.369 1.761 -0.646
C 0.113 0.461 -0.842
N 0.577 -0.261 -1.962
C 1.830 -0.334 -2.203
N 2.857 0.253 -1.518
C -0.760 -0.397 0.050
N -0.015 -1.542 0.591
C -1.431 0.356 1.189
C -2.465 -0.493 1.915
H -0.074 2.300 0.177
H 0.987 2.316 -1.340
H 2.146 -0.905 -3.069
H 3.778 -0.124 -1.635
H 2.644 0.695 -0.640
H -1.536 -0.817 -0.595
H 0.377 -2.072 -0.177
H 0.770 -1.198 1.133
H -0.665 0.694 1.893
H -1.909 1.250 0.788
H -2.913 0.061 2.738
H -2.013 -1.400 2.309
H -3.264 -0.787 1.234

Saddle point (Å), 31.1 kcal/mol above the start
C 0.905 1.443 -0.345
C 0.288 0.238 -0.763
N 0.670 -0.472 -1.830
C 1.931 -0.295 -2.264
N 2.750 0.649 -1.862
C -0.737 -0.496 0.090
N -0.145 -1.668 0.746
C -1.445 0.365 1.124
C -2.647 -0.344 1.732
H 0.618 1.831 0.623
H 1.001 2.216 -1.104
H 2.287 -1.067 -2.942
H 3.721 0.437 -2.060
H 2.152 1.117 -0.745
H -1.476 -0.878 -0.620
H 0.286 -2.252 0.038
H 0.599 -1.363 1.363
H -0.738 0.634 1.913
H -1.759 1.298 0.654
H -3.125 0.278 2.488
H -2.346 -1.282 2.192
H -3.388 -0.568 0.965

Product (Å), 1.2 kcal/mol from the start
C 1.564 0.703 0.266
C 0.609 -0.163 -0.511
N 0.757 -0.521 -1.727
C 1.822 -0.065 -2.503
N 2.022 1.172 -2.733
C -0.628 -0.664 0.206
N -0.328 -1.626 1.266
C -1.444 0.493 0.773
C -2.817 0.050 1.258
H 1.554 0.438 1.322
H 1.258 1.745 0.177
H 2.394 -0.874 -2.959
H 2.787 1.275 -3.394
H 2.577 0.628 -0.118
H -1.223 -1.184 -0.545
H 0.198 -2.408 0.898
H 0.231 -1.200 1.994
H -0.889 0.954 1.596
H -1.548 1.256 -0.000
H -3.375 0.892 1.666
H -2.725 -0.713 2.027
H -3.395 -0.369 0.435

Changing bonds at start, saddle and product (Å; atoms numbered as listed): N5–H14 1.01, 1.35, 2.73; C1–H14 2.51, 1.35, 1.09